Computed barriers and reaction energies (electronic energies, gas phase; reactants and products apart; ±2 kJ/mol)

CN(C)[CH:5]=[CH2:4].[CH2:1]([OH:2])[Br:3] → CN(C)[CH:5]([Br:3])[CH3:4].[CH2:1]=[O:2] (exchange): broken C1–Br3, O2–H6; formed Br3–C5, H6–C4; Ea = 50 kJ/mol, reaction energy -35 kJ/mol

C[N:3](C)C=[CH2:2].O[CH2:1]Br → C[NH+:3](C)[CH-][CH2:2][CH:1](O)Br (addition): broken C1–H4; formed C1–C2, H4–N3; Ea = 277 kJ/mol, reaction energy 130 kJ/mol

Br[CH2:1][OH:2].CN(C)[CH:4]=[CH2:3] → CN(C)[CH:4]([OH:2])[CH2:3][CH2:1]Br (two become one): broken C1–O2; formed C1–C3, O2–C4; Ea = 350 kJ/mol, reaction energy -103 kJ/mol

CN(C)[CH:3]=[CH2:2].O[CH2:1]Br → CN(C)[CH2:3][CH2:2][CH:1](O)Br (addition): broken C1–H4; formed C1–C2, H4–C3; Ea = 361 kJ/mol, reaction energy -102 kJ/mol

Br[CH2:1]C1CO1.CN(C)[CH:3]=[CH2:2] → CN(C)[C@H:3]([C@@H:1](Br)[C@H]1CO1)[CH3:2] (addition): broken C1–H4; formed C1–C3, H4–C2; Ea = 222 kJ/mol, reaction energy -74 kJ/mol